Calculated reaction energies (electronic energies, gas phase; products apart; machine-learned potential, ±0.6 kcal/mol)

C=C=C(Br)C(C)(N)OC
- CC#CBr.COC(C)=N: ΔE 13 kcal/mol
- C=C=C(Br)C(C)=N.CO: ΔE 12 kcal/mol
- C=C=CBr.COC(C)=N: ΔE 10 kcal/mol
- C=C(N)OC.CC#CBr: ΔE 25 kcal/mol
- C.C=C=C(Br)C(=N)OC: ΔE 7 kcal/mol